Calculated start, saddle point and product (gas phase, no zero-point energy; machine-learned potential, ±3 kJ/mol)

CC(C)(NO)SC=O → CC(C)=NO.OC=S

Start (Å)
C -1.07 0.17 -1.46
C -0.24 0.12 -0.19
C -0.74 1.12 0.85
N 1.14 0.46 -0.47
O 1.71 -0.53 -1.34
S -0.47 -1.62 0.45
C 0.69 -1.70 1.76
O 1.43 -0.82 2.14
H -0.70 -0.53 -2.19
H -1.02 1.18 -1.86
H -2.11 -0.07 -1.24
H -0.14 1.08 1.75
H -1.77 0.90 1.10
H -0.68 2.12 0.43
H 1.66 0.36 0.39
H 2.01 0.00 -2.08
H 0.67 -2.69 2.23

Saddle point (Å), 82 kJ/mol above the start
C -1.07 0.25 -1.59
C -0.27 0.45 -0.36
C -0.86 1.18 0.80
N 1.04 0.40 -0.38
O 1.59 -0.25 -1.48
S -0.63 -1.92 0.77
C 0.78 -1.79 1.71
O 1.61 -0.85 1.73
H -0.66 -0.56 -2.19
H -1.04 1.17 -2.18
H -2.10 0.03 -1.33
H -0.21 1.11 1.68
H -1.83 0.77 1.04
H -0.96 2.23 0.52
H 1.45 0.06 0.56
H 2.53 -0.08 -1.40
H 0.98 -2.64 2.37

Product (Å), +6 kJ/mol from the start
C -0.90 0.90 -2.07
C -0.46 0.59 -0.68
C -1.38 0.82 0.47
N 0.71 0.13 -0.41
O 1.48 -0.04 -1.57
S -0.16 -2.44 2.20
C 1.34 -1.86 2.46
O 1.94 -0.89 1.80
H -0.85 -0.00 -2.68
H -0.24 1.63 -2.53
H -1.92 1.28 -2.07
H -0.91 0.54 1.41
H -2.28 0.23 0.35
H -1.67 1.87 0.51
H 1.37 -0.54 1.07
H 2.30 -0.40 -1.23
H 1.98 -2.25 3.25

Changing bonds at start, saddle and product (Å; atoms numbered as listed): C2-S6 1.87, 2.65, 4.19; N4-H15 1.02, 1.09, 1.75; O8-H15 2.12, 1.49, 1.00


CCC(OC)/C(N)=C/N → C=O.CC/C=C(\N)CN (loss of formaldehyde)

Start (Å)
C -1.19 1.52 -1.72
C 0.16 0.82 -1.75
C 0.66 0.45 -0.36
O 1.93 -0.16 -0.56
C 2.63 -0.38 0.65
C -0.27 -0.46 0.38
N -0.50 -1.71 -0.21
C -0.92 -0.08 1.48
N -1.82 -0.93 2.15
H -1.96 0.86 -1.31
H -1.15 2.41 -1.09
H -1.49 1.83 -2.72
H 0.91 1.46 -2.22
H 0.09 -0.09 -2.35
H 0.79 1.37 0.23
H 2.08 -1.06 1.31
H 3.58 -0.82 0.39
H 2.79 0.56 1.18
H -0.67 -2.43 0.48
H 0.28 -1.99 -0.79
H -0.72 0.89 1.93
H -2.44 -1.41 1.50
H -2.38 -0.45 2.83

Saddle point (Å), 219 kJ/mol above the start
C -1.15 1.47 -2.48
C 0.11 0.85 -1.88
C 0.05 0.77 -0.39
O 2.09 0.21 -0.10
C 2.28 -0.29 1.08
C -0.50 -0.26 0.32
N -0.92 -1.49 -0.25
C -0.31 -0.26 1.72
N -0.80 -1.33 2.48
H -2.03 0.87 -2.25
H -1.31 2.47 -2.09
H -1.06 1.55 -3.57
H 0.99 1.44 -2.14
H 0.29 -0.14 -2.30
H 0.22 1.69 0.15
H 1.13 -0.42 1.63
H 2.60 -1.34 1.14
H 2.77 0.36 1.83
H -0.40 -2.27 0.12
H -0.83 -1.48 -1.25
H -0.24 0.71 2.21
H -1.56 -1.82 2.02
H -1.03 -1.10 3.43

Product (Å), +56 kJ/mol from the start
C -1.30 1.50 -2.29
C -0.07 0.82 -1.70
C -0.15 0.72 -0.20
O 3.16 0.20 -1.26
C 2.83 0.05 -0.11
C -0.25 -0.42 0.50
N -0.31 -1.69 -0.04
C -0.29 -0.40 2.01
N -1.18 -1.43 2.53
H -2.21 0.94 -2.06
H -1.42 2.50 -1.87
H -1.22 1.60 -3.37
H 0.82 1.37 -1.98
H 0.04 -0.17 -2.14
H -0.16 1.65 0.35
H 0.71 -0.63 2.39
H 2.46 -0.92 0.26
H 2.90 0.86 0.63
H -0.25 -2.45 0.62
H 0.10 -1.85 -0.94
H -0.53 0.62 2.33
H -2.13 -1.25 2.24
H -1.16 -1.44 3.54

Changing bonds at start, saddle and product (Å; atoms numbered as listed): C3-O4 1.42, 2.13, 3.51; C5-H16 1.09, 1.29, 3.34; C8-H16 3.16, 1.45, 1.09